Calculated barriers (electronic energies, gas phase; relative to separate molecules; closed-shell steps only)

# C=C1NC1C#CF

| product | barrier (kcal/mol) |
|---|---|
| N=C1CC1C#CF | 32.2 ± 2.1 |
| C=[C-]/[NH+]=C\C#CF | 48.6 ± 0.5 |
| C=C=NCC#CF | 57.6 ± 0.5 |
| C=C1C2/C(=C\F)N12 | 66.9 ± 2.1 |
| FC#C[C@@H]1[C@H]2CN12 | 68.7 ± 0.5 |

# C/N=C(\O)C12[CH-][S+]1O2.C=C1[SiH2]C1O

| product | barrier (kcal/mol) |
|---|---|
| CN1CC2([SiH2]C2O)C2[S+]3OC23[C-]1O | 20.6 ± 0.9 |

# C/C=C(/CCC)C(N)[SiH3]

| product | barrier (kcal/mol) |
|---|---|
| C=C/C(=C/[SiH3])CCC.N | 55.5 ± 0.6 |
| C=C/C(=C\[SiH3])CCC.N | 56.0 ± 0.6 |
| C/C=C(/CCC)C[SiH2]N | 62.5 ± 0.7 |
| CCC[C@@]1(CC)N[C@@H]1[SiH3] | 80.7 ± 0.6 |
| C/C=C(\CN)CCC[SiH3] | 89.2 ± 0.7 |
| C/C=C(\CN)CC(C)[SiH3] | 89.3 ± 0.6 |
| C/C=C/CCC.N=C[SiH3] | 102.2 ± 0.6 |